Calculated reactions, lowest barriers found (gas phase, electronic energies; reactants and products apart)

Start: C=C(O)COC.FC(Cl)C(=S)S
1. COCC(=O)CC(S)(S)C(F)Cl; ΔE -23.6 ± 0.8 kcal/mol; activation energy 17.4 ± 0.8 kcal/mol  (addition)
2. COC[C@H](O)CSC(=S)[C@@H](F)Cl; ΔE -21.5 ± 0.8 kcal/mol; activation energy 29.2 ± 0.8 kcal/mol  (addition)
3. C=C(COC)OC(S)(S)C(F)Cl; ΔE -2.4 ± 0.8 kcal/mol; activation energy 39.1 ± 0.8 kcal/mol  (addition)

---

Start: C[C@H]1S[C@@](N)(F)[C@@H]1O
1. C[C@@H](S)[C@@H](O)C(=N)F; ΔE -0.7 ± 0.6 kcal/mol; activation energy 37.8 ± 0.6 kcal/mol
2. CCSC(N)(F)C=O; ΔE +3.4 ± 0.6 kcal/mol; activation energy 84.6 ± 0.6 kcal/mol

---

Start: C=CSN(CBr)CNF
1. C=NCNF.S=CCBr; ΔE +14.3 ± 0.6 kcal/mol; activation energy 35.4 ± 0.6 kcal/mol
2. CC=S.FN/C=N/CBr; ΔE +10.3 ± 0.6 kcal/mol; activation energy 39.3 ± 0.6 kcal/mol
3. CC=S.FN/C=N\CBr; ΔE +12.6 ± 0.6 kcal/mol; activation energy 46.9 ± 0.7 kcal/mol
4. C=CSN(C=N)CBr.F; ΔE -44.9 ± 0.6 kcal/mol; activation energy 48.3 ± 0.6 kcal/mol  (loss of hydrogen fluoride)
5. CC=S.FNC/N=C\Br; ΔE +7.5 ± 0.6 kcal/mol; activation energy 48.8 ± 0.6 kcal/mol
6. FCC1NCN(CBr)S1; ΔE -54.4 ± 0.6 kcal/mol; activation energy 52.6 ± 2.1 kcal/mol

---

Start: FC#CC(=S)C1(Cl)CC1
1. C=C/C(Cl)=C(\S)C#CF; ΔE -7.7 ± 0.6 kcal/mol; activation energy 43.6 ± 2.1 kcal/mol
2. C=C(Cl)CC(F)=C=C=S; ΔE -28.6 ± 0.6 kcal/mol; activation energy 53.3 ± 0.6 kcal/mol
3. C=C(CCl)C(=S)C#CF; ΔE -9.6 ± 0.6 kcal/mol; activation energy 58.7 ± 2.1 kcal/mol
4. ClC1=CC1.FC=C=C=S; ΔE +36.1 ± 0.6 kcal/mol; activation energy 67.2 ± 0.7 kcal/mol
5. Cl.FC#CC(=S)C1=CC1; ΔE +40.4 ± 0.6 kcal/mol; activation energy 76.1 ± 0.7 kcal/mol  (loss of hydrogen chloride)

---

Start: O=C1NC2(CCO1)CNCN2
1. NCNCC1=NC(=O)OCC1; ΔE +14.4 ± 0.8 kcal/mol; activation energy 43.2 ± 0.8 kcal/mol
2. C=NC1(CN)CCOC(=O)N1; ΔE +6.6 ± 0.8 kcal/mol; activation energy 59.4 ± 0.8 kcal/mol
3. C=NCC1(N)CCOC(=O)N1; ΔE +6.3 ± 0.8 kcal/mol; activation energy 63.1 ± 0.8 kcal/mol
4. O=C1NC2(CCO)CNCN12; ΔE +16.3 ± 0.8 kcal/mol; activation energy 68.1 ± 0.8 kcal/mol
5. O=C=NC1(CCO)CNCN1; ΔE +15.5 ± 0.8 kcal/mol; activation energy 74.8 ± 0.8 kcal/mol
6. NCN/C=C1/CCOC(=O)N1; ΔE +6.2 ± 0.8 kcal/mol; activation energy 77.9 ± 0.8 kcal/mol
7. O=CCC1(NC=O)CNCN1; ΔE +11.6 ± 0.8 kcal/mol; activation energy 90.5 ± 0.8 kcal/mol

---

Start: C#C/C=C(C)\C(Br)=N\C#N
1. CC1=C(Br)N(C#N)C=C=C1; ΔE +16.4 ± 0.7 kcal/mol; activation energy 27.7 ± 0.7 kcal/mol  (ring closure (ring of 6))
2. CC(=C=NC#N)C=C=CBr; ΔE +13.4 ± 0.7 kcal/mol; activation energy 47.3 ± 0.8 kcal/mol  ([1,5] shift of a group)
3. C[C@]12C=C=C[C@@]1(Br)N2C#N; ΔE +56.6 ± 2.1 kcal/mol; activation energy 62.6 ± 2.1 kcal/mol
4. C=C=CC(=C)/C(Br)=N/C#N; ΔE -1.9 ± 0.7 kcal/mol; activation energy 76.9 ± 0.7 kcal/mol  ([1,5] hydrogen shift)
5. C#C/C=C1/CC1(Br)N=C=N; ΔE +30.2 ± 0.7 kcal/mol; activation energy 94.4 ± 0.7 kcal/mol